Isomers, calculated energies in kcal/mol (gas phase, no zero-point energy; best shapes found; from a machine-learned potential)

| isomer | energy |
|---|---|
| C/C(N)=N/C1(C)CCOC1 | 0.0 |
| C=CC(C)(CO)/N=C(/C)N | 5.1 ± 0.7 |
| C=C(N)NC1(C)CCOC1 | 9.4 ± 0.7 |

| isomer | energy |
|---|---|
| CC(C)CCC(=O)[O-] | 0.0 |
| CC(C)C/C=C(\[O-])O | 22.8 ± 0.3 |
| C=C([O-])OCC(C)C | 34.7 ± 0.3 |

| isomer | energy |
|---|---|
| CC1CC(S)=NO1 | 0.0 |
| CC1CC(=S)NO1 | 0.1 ± 0.5 |
| CC(C)ON=C=S | 16.3 ± 0.5 |
| CC/C=C(/S)N=O | 24.9 ± 0.5 |
| C/C=C/C(S)N=O | 30.2 ± 0.5 |
| CC1C[C]N(S)O1 | 51.6 ± 0.5 |

| isomer | energy |
|---|---|
| CC1=NC(C)SC1 | 0.0 |
| CC(=S)N=C(C)C | 10.3 ± 0.5 |
| C=C(C)/N=C(/C)S | 16.1 ± 0.5 |
| C=CSN=C(C)C | 25.6 ± 0.5 |
| C=C(C)/[N+]([S-])=C/C | 35.0 ± 0.5 |
| C=C(C)N1SC1C | 37.3 ± 0.5 |

| isomer | energy |
|---|---|
| C[C@H]1C[C@@H](S)[C@@](C)(Cl)C1 | 0.0 |
| C[C@]1(S)CCC[C@]1(C)Cl | 1.2 ± 0.6 |
| CCCC(C)(Cl)C(C)=S | 14.5 ± 0.6 |
| CCC[C@](C)(Cl)[C@@H]1CS1 | 15.1 ± 0.6 |
| C[C@H]1C[C@@](C)(Cl)[C@]1(C)S | 16.4 ± 0.6 |
| C=C(S)C(C)(Cl)CCC | 17.6 ± 0.6 |
| C=C(Cl)C(C)(S)CCC | 21.2 ± 0.6 |

| isomer | energy |
|---|---|
| Cc1ccc(CCC(=O)[O-])cc1 | 0.0 |
| Cc1ccc(C/C=C(\[O-])O)cc1 | 22.3 ± 0.5 |
| Cc1ccc([CH-]CC(=O)O)cc1 | 25.3 ± 0.5 |

| isomer | energy |
|---|---|
| CC(C(=O)[O-])c1ccc(C#N)cc1 | 0.0 |
| CO/C([O-])=C\c1ccc(C#N)cc1 | 18.6 ± 0.9 |
| C/C=C(\[O-])Oc1ccc(C#N)cc1 | 30.2 ± 0.9 |
| CC(C(=O)O)c1c[c-]c(C#N)cc1 | 43.4 ± 0.9 |

| isomer | energy |
|---|---|
| CC(=O)N(C)CCCl | 0.0 |
| CNCC(Cl)C(C)=O | 14.9 ± 0.6 |
| CN1[C@H](Cl)C[C@@]1(C)O | 22.4 ± 0.6 |
| CN1C[C@H](Cl)[C@@]1(C)O | 24.2 ± 0.6 |

| isomer | energy |
|---|---|
| C/C=C(F)\C(C)=C(/C)O | 0.0 |
| C/C=C/[C@]1(C)O[C@]1(C)F | 7.5 ± 0.6 |
| CC=C=C(C)C(C)(O)F | 8.1 ± 0.6 |

| isomer | energy |
|---|---|
| C[SiH](C)NCC=O | 0.0 |
| C[SiH](C)C(=O)CN | 16.4 ± 0.5 |
| C[SiH](C)/C(O)=C\N | 21.2 ± 0.5 |
| C[Si](C)=C(O)CN | 44.5 ± 0.5 |